Isomers, calculated energies in kcal/mol (electronic energies, gas phase; best shapes found; ±0.6 kcal/mol)

C[C@@H]1[C@@H](C)C=C[C@@H]1N < CC1C=CCNCC1 < C=CC(C)/C=C\CN < C=C[C@@H](C)C[C@H]1CN1 < C=C1[C@@H](C)[C@H]1CCN < C=CC(C)/C=[C-]\C[NH3+]
0, 9, 22, 30, 36, 91

CC(=N)/C=C(\C)C=O < CC(=N)/C=C(/C)C=O < C=C(N)/C=C(/C)C=O < CC(N)=C=C(C)C=O < CC(=N)C1=C(C)C1O < C=C(N)C1=C(C)C1O
0, 2, 4, 15, 37, 39